[1,3] shift of a group, calculated barrier (gas phase, electronic energies; closed-shell steps only)

barrier in kcal/mol
CCCCOC#CC#CF → CCCCC(=C=O)C#CF: 53 ± 2
CC1C(Cl)=C(CCF)N1S → C[C@@H]1N=C(CCF)[C@]1(S)Cl: 47 ± 2
NCNC#CO → N=C=C(O)CN: 55 ± 1
C=C1[C@@H](C)CS[C@@H]1C → C/C=C1/CSCC1C: 62 ± 2
C/N=C(\Br)OCN → CN(CN)C(=O)Br: 33 ± 1
CCC(Cl)=C=C(F)F → CCC(F)(Cl)C#CF: 70 ± 1
CCO/C(N)=C(\C)C(C)=O → CCC(C)(C(C)=O)C(N)=O: 57 ± 2
O=CC1=C(SC=S)CC(F)O1 → O=C[C@@]1(C=S)O[C@@H](F)CC1=S: 43 ± 1
CCC(Cl)=C=C(F)F → CCC#CC(F)(F)Cl: 45 ± 1
CCC(CC)=C(F)OC → CCC(C)(CC)C(=O)F: 50 ± 2
CN(N)C=S → CS/C=N/N: 66 ± 1
C=C(F)/N=C(\Cl)CC → C=C=NC(F)(Cl)CC: 64 ± 1
CC(F)(C#CN)SN → CC(F)=C=C(N)SN: 39 ± 1